Dissociation, calculated (gas phase, no zero-point energy; closed-shell steps only)

barrier in kJ/mol
C=C=C[C@@H](C)[C@](O)(Cl)NC | C=C=CC(C)/C(O)=[NH+]/C.[Cl-] | 35 ± 3
CNC(N)(Cl)CF | CNC(=[NH2+])CF.[Cl-] | 35 ± 2
C=C(NC=N)NOOCC | C=C(NC=N)[NH+]=O.CC[O-] | 54 ± 9
CNC(F)N=S | CNC=[N+]=S.[F-] | 185 ± 9
COC[O+](C)C(C)(C)C | C=[O+]C.COC(C)(C)C | 213 ± 2
NOC1(F)OCCS1 | FC1=[S+]CCO1.N[O-] | 270 ± 9